Easiest reactions found, calculated (gas phase, electronic energies; relative to separate molecules; products apart, ions in contact; closed-shell steps only)

C#CC(N)C=C.N=C1OC1=O
  C=CC(N)=C=CC(=[NH2+])C(=O)[O-]   reaction energy -55 ± 1 kcal/mol   barrier 31 ± 1 kcal/mol
CC(O)/C=C/CS
  C[C@H](O)C[C@H]1CS1   reaction energy -3 ± 1 kcal/mol   barrier 57 ± 1 kcal/mol
  C=C/C=C/CS.O   reaction energy 11 ± 1 kcal/mol   barrier 72 ± 1 kcal/mol  (loss of water)
  CC=C=CCS.O   reaction energy 25 ± 1 kcal/mol   barrier 79 ± 1 kcal/mol  (loss of water)
  C/C=C/C=C/S.O   reaction energy 9 ± 1 kcal/mol   barrier 83 ± 1 kcal/mol  (loss of water)
  C.O=C/C=C/CS   reaction energy 9 ± 1 kcal/mol   barrier 89 ± 1 kcal/mol  (loss of methane)
CC1OCC(Cl)=CN1O
  C=C(Cl)/C=N/O.CC=O   reaction energy 12 ± 1 kcal/mol   barrier 39 ± 1 kcal/mol  (retro-[4+2] cycloaddition)
  C[C@H]1N=C[C@@](O)(Cl)CO1   reaction energy -39 ± 1 kcal/mol   barrier 47 ± 2 kcal/mol  ([1,3] shift of a group)
  CC1N=CC(Cl)=CO1.O   reaction energy -28 ± 1 kcal/mol   barrier 48 ± 2 kcal/mol  (loss of water)
  CC1N=C=C(Cl)CO1.O   reaction energy 17 ± 1 kcal/mol   barrier 74 ± 1 kcal/mol  (loss of water)
CC1CCC(=O)C(=S)N1
  CC1CCC(=O)C(S)=N1   reaction energy 5 ± 1 kcal/mol   barrier 36 ± 1 kcal/mol  ([1,3] hydrogen shift)
  C=CCCC(=O)C(=N)S   reaction energy 24 ± 1 kcal/mol   barrier 58 ± 1 kcal/mol
  CC1=[NH+]C([S-])=C(O)CC1   reaction energy 21 ± 1 kcal/mol   barrier 75 ± 2 kcal/mol  ([1,5] hydrogen shift)
  C=CC(C)NC(S)=C=O   reaction energy 46 ± 1 kcal/mol   barrier 82 ± 1 kcal/mol
  C=CCCC(=O)C(N)=S   reaction energy 11 ± 1 kcal/mol   barrier 82 ± 1 kcal/mol
  C[C@H]1CC[C@]2(O)C(=S)N12   reaction energy 34 ± 1 kcal/mol   barrier 85 ± 1 kcal/mol
  C/C=N/C(=S)C(=O)CC   reaction energy 21 ± 1 kcal/mol   barrier 110 ± 1 kcal/mol
CC(C)(C)NC1=CCCC1
  CC(C)(C)N=C1CCCC1   reaction energy -1 ± 1 kcal/mol   barrier 68 ± 1 kcal/mol  ([1,3] hydrogen shift)
  CC(C)(C)N[C@]12CC[C@H]1C2   reaction energy 32 ± 1 kcal/mol   barrier 85 ± 1 kcal/mol
  C.CC(C)=NC1=CCCC1   reaction energy 13 ± 1 kcal/mol   barrier 100 ± 2 kcal/mol  (loss of methane)
C=CN(C)N=S.Fc1ncon1
  CN(N=S)[C@H]1C[C@@H]2N=C(F)N1O2   reaction energy 2 ± 1 kcal/mol   barrier 27 ± 1 kcal/mol  ([4+2] cycloaddition)
  CN(N=S)[C@H]1CN2O[C@H]1N=C2F   reaction energy 6 ± 1 kcal/mol   barrier 33 ± 1 kcal/mol  ([4+2] cycloaddition)
C=Cn1oo[nH]c(=O)o1.NCS
  C=CN([O-])O.O=[NH+]C(=O)NCS   reaction energy -40 ± 2 kcal/mol   barrier 20 ± 1 kcal/mol
C=C1[C@@H]2[C@H]1CC[C@H]2N
  C=CC1C=C(N)CC1   reaction energy -21 ± 1 kcal/mol   barrier 67 ± 1 kcal/mol
  C=C=C1CCC(N)C1   reaction energy -4 ± 1 kcal/mol   barrier 73 ± 1 kcal/mol
  C=C1[C@@H]2CC=C[C@H]12.N   reaction energy 17 ± 1 kcal/mol   barrier 74 ± 1 kcal/mol  (loss of ammonia)
  CC1=CCCC(N)=C1   reaction energy -31 ± 1 kcal/mol   barrier 80 ± 2 kcal/mol
  C=CC1=CCCC1N   reaction energy -20 ± 1 kcal/mol   barrier 81 ± 2 kcal/mol
  CC1=CC1CCC=N   reaction energy 25 ± 1 kcal/mol   barrier 87 ± 2 kcal/mol
  C=C1[C@H](CC)[C@@H]1C=N   reaction energy 12 ± 1 kcal/mol   barrier 100 ± 1 kcal/mol
  C=C1CC1CCC=N   reaction energy 14 ± 1 kcal/mol   barrier 101 ± 1 kcal/mol
CO/C=N/C=C(/N)Cl
  CO/C=N/C=C=N.Cl   reaction energy 26 ± 1 kcal/mol   barrier 43 ± 1 kcal/mol  (loss of hydrogen chloride)
  CO[C@H]1N=C[C@@]1(N)Cl   reaction energy 17 ± 1 kcal/mol   barrier 44 ± 1 kcal/mol  (ring closure (ring of 4))
  CN(C=O)/C=C(/N)Cl   reaction energy -14 ± 1 kcal/mol   barrier 56 ± 1 kcal/mol  ([1,3] shift of a group)
  CO/C=N/CC(=N)Cl   reaction energy -5 ± 1 kcal/mol   barrier 64 ± 1 kcal/mol  ([1,3] hydrogen shift)
  CO/C=N/[C-]=C(/[NH3+])Cl   reaction energy 62 ± 1 kcal/mol   barrier 68 ± 1 kcal/mol  ([1,3] hydrogen shift)
  COC/N=C\C(=N)Cl   reaction energy 10 ± 1 kcal/mol   barrier 70 ± 2 kcal/mol  ([1,5] hydrogen shift)
O=NC(=O)Cl
  O=NCl.[C-]#[O+]   reaction energy -2 ± 1 kcal/mol   barrier 24 ± 1 kcal/mol  (loss of carbon monoxide)
  O=C1ON1Cl   reaction energy 17 ± 1 kcal/mol   barrier 51 ± 1 kcal/mol
C/C=N\C(=C=N)SCOC
  CC/N=C(\C#N)SCOC   reaction energy -27 ± 1 kcal/mol   barrier 34 ± 1 kcal/mol  ([1,5] hydrogen shift)
  C=C/N=C(\C=N)SCOC   reaction energy -10 ± 1 kcal/mol   barrier 35 ± 1 kcal/mol  ([1,5] hydrogen shift)
  C[CH-]/[NH+]=C(/C#N)SCOC   reaction energy -7 ± 1 kcal/mol   barrier 57 ± 1 kcal/mol  ([1,4] hydrogen shift)
  C=C/N=C(/C=N)SCOC   reaction energy -12 ± 1 kcal/mol   barrier 62 ± 1 kcal/mol  ([1,5] hydrogen shift)
  C/C=N\C(=S)C(C)=N.C=O   reaction energy -15 ± 1 kcal/mol   barrier 73 ± 1 kcal/mol  (loss of formaldehyde)
CSC1=C(N)COC1
  CC1([S-])COCC1=[NH2+]   reaction energy 19 ± 1 kcal/mol   barrier 63 ± 1 kcal/mol  ([1,2] shift of a group)
  C.N=C1COCC1=S   reaction energy 17 ± 1 kcal/mol   barrier 63 ± 2 kcal/mol  (loss of methane)